Easiest reactions found, calculated (electronic energies, gas phase; products apart)

**CB(O)C(=O)C#CC=S**

| product | reaction energy (kcal/mol) | barrier (kcal/mol) |
|---|---|---|
| CB1OC1(O)C#CC=S | 28.8 ± 0.6 | 42.1 ± 0.7 |
| CB(O)SC=C=C=C=O | -12.9 ± 0.6 | 42.3 ± 0.6 |
| CB1O/C(=C/C=S)C1=O | -2.6 ± 0.6 | 72.9 ± 0.6 |
| CB(O)C1=C=C([S-])C=[O+]1 | 27.4 ± 2.1 | 79.8 ± 0.7 |
| CB(O)C1=C=C(C=S)O1 | 68.2 ± 2.1 | 83.3 ± 2.1 |

**C/N=C1/OC(P)N1C**

| product | reaction energy (kcal/mol) | barrier (kcal/mol) |
|---|---|---|
| C/N=C/P.CN=C=O | -8.1 ± 0.6 | 36.5 ± 0.6 |
| C/N=C(/O)N(C)C=P | -16.3 ± 0.6 | 52.5 ± 0.6 |
| CNC(=O)N(C)C=P | -36.1 ± 0.6 | 58.5 ± 0.6 |